Isomers, calculated energies in kcal/mol (gas phase, no zero-point energy; best shapes found)

O=C=NPC=C=S  0
O=C1C(=S)C2PN12  34 ± 1
O=C=C(S)C1N=P1  40 ± 1
O=CC(=S)C1N=P1  44 ± 1
O=C1[C@H]([S-])[C@H]2P=[N+]12  63 ± 2

C=C(/C=N\O)C(=O)P(C)C  0
C/C(=C\N=O)C(=O)P(C)C  14 ± 2
C=C([C]NO)C(=O)P(C)C  33 ± 1
C=C1[C@H](N=O)[C@@]1(O)P(C)C  45 ± 1

CB1NCC=C1C  0
CC#CB(N)CC  17 ± 1
C=C=C(C)B(C)N  21 ± 1
CB(N)C1(C)C=C1  48 ± 1

O/N=C\CSC(=S)CF  0
C/C=[N+](\[O-])SC(=S)CF  20 ± 1
C=CN(O)SC(=S)CF  20 ± 1
C=CN(O)S/C(S)=C\F  30 ± 1